Computed reactions, easiest found (gas phase, no zero-point energy; closed-shell steps only; machine-learned potential)

**C=C1CCCCB1N**

| product | barrier (kJ/mol) | reaction energy (kJ/mol) |
|---|---|---|
| C=CCB(N)C(=C)C | 287 ± 2 | 70 ± 2 |
| C=C(B=N)CCCC | 334 ± 2 | 135 ± 2 |
| C=CCCCCB=N | 348 ± 2 | 128 ± 2 |
| C[C@@]12CCC[C@@H]1B2N | 356 ± 9 | 116 ± 2 |
| C=CCC(=C)B(C)N | 395 ± 9 | 70 ± 2 |

**CCC#C/N=C(\C)O**

| product | barrier (kJ/mol) | reaction energy (kJ/mol) |
|---|---|---|
| CCC#CNC(C)=O | 144 ± 2 | -31 ± 2 |
| C=C(O)N=C=CCC | 221 ± 2 | 24 ± 2 |
| CC=C=C=NC(C)O | 354 ± 2 | 80 ± 2 |